Calculated reactions (gas phase, electronic energies)

reaction, barrier (kcal/mol)
C=C1[C@@H]2N1CO[C@]2(O)C#N >> N#C[C@@]1(O)OCN=C2C[C@H]21  40.9 ± 2.2
C=C1[C@@H]2N1CO[C@]2(O)C#N >> C=C1C(C(=O)C#N)N1CO  48.2 ± 0.7
C=C1[C@@H]2N1CO[C@]2(O)C#N >> C=C1C2C(=O)OCN12.[C-]#[NH+]  51.8 ± 0.8
C=C1[C@@H]2N1CO[C@]2(O)C#N >> C=C1C(C(O)=C=N)N1C=O  78.4 ± 0.8
C=C1[C@@H]2N1CO[C@]2(O)C#N >> OC1=C=NCC2=CN2CO1  78.6 ± 0.7
OCCO[C@@H]1C=C[C@@H]1Cl >> OCCO/C=C/C=C\Cl  34.6 ± 0.6
OCCO[C@@H]1C=C[C@@H]1Cl >> ClC1C=CC1.O=CCO  50.4 ± 0.6
OCCO[C@@H]1C=C[C@@H]1Cl >> C=CO.O[C@@H]1C=C[C@@H]1Cl  75.8 ± 0.6
OCCO[C@@H]1C=C[C@@H]1Cl >> C=CO[C@@H]1C=C[C@@H]1Cl.O  76.3 ± 0.6
OCCO[C@@H]1C=C[C@@H]1Cl >> C=O.CO[C@@H]1C=C[C@@H]1Cl  106.2 ± 0.6